Computed reactant, transition state and product (gas phase, electronic energies; ±0.6 kcal/mol)

C=C[C@H](PC)[C@@]1(C)CCN1 → C=C.C=CC(PC)C(C)=N (retro-[2+2] cycloaddition)

26
reactant, positions in Å
C 1.70 2.64 -0.16
C 0.56 1.96 -0.08
C 0.38 0.53 -0.49
P -0.84 0.43 -1.90
C -0.18 -1.00 -2.85
C -0.09 -0.32 0.70
C 1.03 -0.52 1.70
C -1.42 0.09 1.37
C -1.82 -1.39 1.27
N -0.74 -1.60 0.29
H 2.61 2.17 -0.53
H 1.77 3.68 0.14
H -0.33 2.47 0.30
H 1.35 0.14 -0.84
H -0.21 1.44 -2.67
H -0.47 -1.91 -2.34
H -0.62 -1.00 -3.84
H 0.90 -0.97 -2.95
H 1.40 0.44 2.07
H 0.68 -1.10 2.56
H 1.86 -1.05 1.24
H -2.04 0.72 0.73
H -1.34 0.53 2.36
H -1.68 -1.93 2.21
H -2.81 -1.61 0.88
H -0.16 -2.42 0.46

26
transition state, 63.1 kcal/mol above the reactant
C 1.39 2.86 -0.44
C 0.40 2.00 -0.20
C 0.44 0.55 -0.60
P -0.83 0.28 -1.95
C -0.30 -1.36 -2.58
C 0.38 -0.34 0.62
C 1.66 -0.50 1.35
C -1.96 -0.09 2.14
C -1.92 -0.93 0.91
N -0.53 -1.39 0.73
H 2.30 2.55 -0.95
H 1.33 3.90 -0.14
H -0.49 2.32 0.32
H 1.42 0.37 -1.07
H -0.14 1.08 -2.89
H -0.61 -2.13 -1.87
H -0.79 -1.55 -3.53
H 0.78 -1.43 -2.72
H 2.22 0.44 1.35
H 1.49 -0.80 2.39
H 2.30 -1.27 0.89
H -2.91 0.14 2.61
H -1.08 -0.05 2.76
H -2.58 -1.81 0.99
H -2.22 -0.40 0.01
H -0.28 -1.98 1.52

26
product, 8.8 kcal/mol relative to the reactant
C 1.68 2.35 -0.45
C 0.73 1.45 -0.21
C 0.75 0.04 -0.75
P -0.58 -0.12 -2.05
C -0.05 -1.65 -2.93
C 0.56 -0.98 0.36
C 1.46 -0.83 1.55
C -2.56 1.35 2.34
C -2.57 0.32 1.49
N -0.32 -1.88 0.22
H 2.55 2.10 -1.05
H 1.61 3.36 -0.07
H -0.14 1.72 0.38
H 1.73 -0.14 -1.20
H 0.05 0.79 -2.93
H -0.39 -2.51 -2.35
H -0.53 -1.67 -3.90
H 1.03 -1.71 -3.07
H 1.18 0.05 2.13
H 1.40 -1.71 2.20
H 2.50 -0.69 1.24
H -2.56 1.20 3.41
H -2.56 2.37 1.98
H -2.57 -0.70 1.85
H -2.57 0.45 0.42
H -0.33 -2.50 1.03

Bond lengths, start to saddle to product (Å; atoms in order): C6–C8 1.55, 2.80, 4.37; C9–N10 1.48, 1.47, 3.39


O=C1CCCC1CC#CO → O=C=CCC1CCCC1=O

20
reactant, positions in Å
O 0.16 0.44 -2.06
C -0.10 0.71 -0.91
C 0.15 2.06 -0.25
C -0.17 1.83 1.23
C -1.22 0.72 1.21
C -0.75 -0.23 0.10
C 0.28 -1.24 0.63
C 0.77 -2.14 -0.41
C 1.13 -2.84 -1.33
O 1.53 -3.64 -2.29
H -0.56 2.76 -0.70
H 1.15 2.42 -0.47
H -0.52 2.73 1.73
H 0.73 1.50 1.76
H -1.33 0.21 2.17
H -2.19 1.14 0.94
H -1.56 -0.78 -0.39
H 1.12 -0.70 1.08
H -0.19 -1.82 1.42
H 1.51 -3.15 -3.12

20
transition state, 31.1 kcal/mol above the reactant
O 0.80 0.02 -1.87
C 0.14 0.39 -0.85
C 0.12 1.82 -0.46
C -0.35 1.77 0.99
C -1.26 0.53 1.03
C -0.56 -0.46 0.09
C 0.55 -1.37 0.83
C 1.17 -2.28 -0.11
C 1.03 -2.65 -1.30
O 0.97 -2.90 -2.49
H -0.62 2.31 -1.10
H 1.08 2.31 -0.64
H -0.87 2.68 1.29
H 0.50 1.64 1.66
H -1.37 0.12 2.03
H -2.25 0.78 0.66
H -1.21 -1.19 -0.39
H 1.26 -0.70 1.33
H -0.03 -1.85 1.61
H 0.82 -0.97 -1.98

20
product, -30.3 kcal/mol relative to the reactant
O 0.81 0.63 -2.08
C 0.21 0.83 -1.05
C 0.17 2.15 -0.29
C -0.40 1.79 1.08
C -1.33 0.60 0.78
C -0.58 -0.22 -0.28
C 0.39 -1.24 0.35
C 1.08 -2.09 -0.68
C 1.02 -3.40 -0.64
O 0.97 -4.56 -0.59
H -0.52 2.80 -0.84
H 1.14 2.62 -0.29
H -0.93 2.61 1.55
H 0.40 1.48 1.75
H -1.57 0.01 1.67
H -2.27 0.96 0.36
H -1.25 -0.75 -0.96
H 1.13 -0.70 0.96
H -0.17 -1.87 1.04
H 1.61 -1.64 -1.51

Changing bonds at start, saddle and product (Å; atoms numbered as listed): O10–H20 0.96, 2.00, 3.13; C8–H20 2.98, 2.31, 1.08